Easiest calculated reactions found for O=C(O)CCCl, by partner (gas phase, no zero-point energy; reactants and products apart; from a machine-learned potential, ±2 kJ/mol)

| partner | products | barrier (kJ/mol) | reaction energy (kJ/mol) |
|---|---|---|---|
| phosphaethene | CPOC(=O)CCCl | 55 | -139 |
| formic acid | O=C(CCCl)OC(O)O | 56 | 0 |
| hydrogen chloride | OC(O)(Cl)CCCl | 94 | 18 |
| 2-methoxybutadiene | C=C(CCOC(=O)CCCl)OC | 164 | -57 |
| hydroxylamine | NOC(O)(O)CCCl | 166 | -14 |
| methanethiol | CSC(=O)CCCl.O | 178 | 6 |